Isomers, calculated energies in kcal/mol (gas phase, electronic energies; best shapes found; from a machine-learned potential, ±0.6 kcal/mol)

O=C=CCNC(=O)O < NCC(=C=O)C(=O)O < O=C=C1CNC1(O)O
0.0, 3.1, 40.2